Calculated reactions, lowest barriers found (gas phase, electronic energies; products apart; closed-shell steps only; ±3 kJ/mol)

CCSC/C(N)=C\O
1. C=C(N)C=O.CCS; Ea = 156 kJ/mol, ΔE 32 kJ/mol
2. C=C(N)CO.CC=S; Ea = 191 kJ/mol, ΔE 89 kJ/mol

* * *

CN[C@@H]1CO[C@@H](O)N=N1
1. CNC(COC=O)N=N; Ea = 164 kJ/mol, ΔE -38 kJ/mol
2. CNC(CO)/N=N\C=O; Ea = 187 kJ/mol, ΔE 14 kJ/mol
3. CNC1=NN=COC1.O; Ea = 242 kJ/mol, ΔE -34 kJ/mol  (loss of water)
4. CN/C(CO)=N/N=C/O; Ea = 298 kJ/mol, ΔE -81 kJ/mol
5. CN/C(CO)=N/N=C\O; Ea = 311 kJ/mol, ΔE -102 kJ/mol

* * *

CNC1CCC(C)=NC1
1. C=NC(C)CC/C=N/C; Ea = 250 kJ/mol, ΔE 75 kJ/mol
2. C=C1CCC(NC)CN1; Ea = 282 kJ/mol, ΔE 23 kJ/mol  ([1,3] hydrogen shift)
3. CCC1CN=C(C)N1C; Ea = 324 kJ/mol, ΔE -29 kJ/mol
4. C/N=C(/C)CC/C=N/C; Ea = 427 kJ/mol, ΔE 65 kJ/mol
5. CC/C(C)=N\C/C=N\C; Ea = 449 kJ/mol, ΔE 77 kJ/mol
6. C=N/C(C)=C\CCNC; Ea = 456 kJ/mol, ΔE 108 kJ/mol

* * *

O=C1CNC(Cl)C=C1F
1. Cl.O=C1CN=CC=C1F; Ea = 95 kJ/mol, ΔE 53 kJ/mol  (loss of hydrogen chloride)
2. OC1=CNC(Cl)C=C1F; Ea = 298 kJ/mol, ΔE 13 kJ/mol  ([1,3] hydrogen shift)
3. O[C@@]12CN1[C@H](Cl)C=C2F; Ea = 316 kJ/mol, ΔE 124 kJ/mol
4. OC1=C(F)C=C(Cl)NC1; Ea = 344 kJ/mol, ΔE 36 kJ/mol  ([1,5] hydrogen shift)
5. FC1=C2CN[C@@H](Cl)[C@@H]1O2; Ea = 403 kJ/mol, ΔE 311 kJ/mol  (ring closure (ring of 4))